Calculated reaction energies (gas phase, no zero-point energy; reactants and products apart; closed-shell steps only; machine-learned potential)

C#N.C=C/C=C\N
* C=CC(C=N)C=N, energy change -4.5 ± 0.5 kcal/mol  (addition)
* NC1C=CCC=N1, energy change -22.1 ± 0.5 kcal/mol  ([4+2] cycloaddition)
* NC1C=CCN=C1, energy change -18.2 ± 0.5 kcal/mol  ([4+2] cycloaddition)
* C/C=C\C(N)C#N, energy change -19.6 ± 0.5 kcal/mol  (addition)
* N=CCC=C=CN, energy change +8.7 ± 0.5 kcal/mol  (addition)

C=CC[C@@](C)(O)[Si@]1(O)NO1
* C=CC[C@@](C)(O)[Si@]1([O-])[NH2+]O1, energy change +9.2 ± 0.7 kcal/mol  ([1,3] hydrogen shift)
* C=CCC(C)(O)/[Si](O)=[NH+]/[O-], energy change +42.1 ± 2.1 kcal/mol  (ring opening)
* C[C@@]1(O)CCCO[Si@]12NO2, energy change -4.2 ± 0.7 kcal/mol
* C=CCC(=C)[Si]1(O)NO1.O, energy change +10.9 ± 0.7 kcal/mol  (loss of water)
* C=CC[C@@](C)(O)[Si@@H](O)N=O, energy change +38.9 ± 2.1 kcal/mol
* C=CC.CC(=O)[Si]1(O)NO1, energy change +15.9 ± 0.7 kcal/mol  (loss of propene)
* C.C=CCC(=O)[Si]1(O)NO1, energy change +14.5 ± 0.7 kcal/mol  (loss of methane)

C#[N+][O-].C=C(C)F
* CC1(F)CC=NO1, energy change -53.3 ± 0.5 kcal/mol  ([3+2] cycloaddition)
* C=NO/C=C(\C)F, energy change -19.1 ± 0.5 kcal/mol  (addition)

CS/C(N)=C/S.FP1CC12CO2
* C=C(CO)P(F)S/C=C(\N)SC, energy change -58.1 ± 0.8 kcal/mol
* CS/C(N)=C/SC1(CO)CP1F, energy change -47.2 ± 0.8 kcal/mol
* CS[C@@]1(N)[C@H](S)P(F)C[C@]12CO2, energy change -49.4 ± 0.8 kcal/mol

C=C1OCOCC1N
* C[C@@]12N[C@@H]1COCO2, energy change +7.3 ± 0.6 kcal/mol
* NC1COCCC1=O, energy change -18.2 ± 0.6 kcal/mol  ([1,3] shift of a group)
* CC1OCOCC1=N, energy change -4.6 ± 0.6 kcal/mol
* C=C1C=COCO1.N, energy change +7.0 ± 0.6 kcal/mol  (loss of ammonia)
* C=C(N)C(=C)OCO, energy change +3.9 ± 0.6 kcal/mol
* C#CC(N)COCO, energy change +28.3 ± 0.6 kcal/mol
* C=C=C(N)COCO, energy change +22.0 ± 0.6 kcal/mol
* C=CC(N)COC=O, energy change -10.7 ± 0.6 kcal/mol
* C=C(C=N)OCOC, energy change +16.7 ± 0.6 kcal/mol
* C=COCOCC=N, energy change +20.7 ± 0.6 kcal/mol

C/C=C(/O)C(C)=C=O
* CC=C=O.CC=C=O, energy change +19.4 ± 0.3 kcal/mol
* CC1=C(O)CCC1=O, energy change -33.2 ± 0.3 kcal/mol

Cn1onc(SN)c1=S
* C=NC(=S)/C(=N\O)SN, energy change +0.9 ± 0.6 kcal/mol

C=C(C)N.C=CC(=C)C
* CC1=CCCC(C)(N)C1, energy change -39.3 ± 0.6 kcal/mol  ([4+2] cycloaddition)
* C=C(C)CCCC(C)=N, energy change -22.8 ± 0.6 kcal/mol  (addition)
* C=C(N)CC(C)C(=C)C, energy change -19.1 ± 0.6 kcal/mol  (addition)
* C=CC(C)(C)CC(C)=N, energy change -21.6 ± 0.6 kcal/mol  (addition)
* C=CC(C)(C)CC(=C)N, energy change -17.4 ± 0.6 kcal/mol  (addition)